Lowest calculated barriers found (gas phase, no zero-point energy; reactants and products apart; closed-shell steps only)

product, reaction energy, barrier (kcal/mol)

COC1=C(C(=N)N)CC(C)C1
CN/C(N)=C1/CC(C)CC1=O	-19 ± 1	60 ± 1  ([1,5] shift of a group)
CO[C@]12C[C@@H](C)C[C@H]1C(=N)N2	8 ± 1	74 ± 1


C=COC(C)(OC)C(=C)C
CO/C(C)=C(/C)CCC=O	-10 ± 1	31 ± 1  ([3,3] sigmatropic shift)
CO/C(C)=C(\C)CCC=O	-10 ± 1	32 ± 1  ([3,3] sigmatropic shift)
C=C(C)C(=C)OC.CC=O	7 ± 1	47 ± 1  (loss of acetaldehyde)
C=C=O.COC(C)=C(C)C	11 ± 1	47 ± 1  (loss of ketene)
C=C1C[C@H](C)O[C@@]1(C)OC	-19 ± 1	50 ± 1
C=COC(C)=C(C)C.C=O	15 ± 1	51 ± 1  (loss of formaldehyde)
CO[C@]1(C)O[C@H]2CC[C@]21C	3 ± 1	83 ± 1
C=C(C)[C@]1(C)OC[C@@H](C)O1	-22 ± 1	92 ± 1


C=C1CC(=C)C1.NCCN=C=O
C=C1C=C(C/C(O)=N/CCN)C1	-5 ± 1	42 ± 1  (addition)
C=C1C=C(CO/C=N/CCN)C1	7 ± 1	60 ± 1  (addition)


C/C(Cl)=C/NO.N=C1N[C@H]2C[C@@H]12
C[C@](Cl)(/C=N/O)N[C@H]1N[C@H]2C[C@@H]12	-15 ± 1	42 ± 1  (addition)


C=NCC1NO1.N=C1C=CC1=O
N=C1C[C@H](C/N=C/[C@H]2NO2)C1=O	-26 ± 1	30 ± 1  (addition)
N=C1C[C@H](C/N=C/[C@@H]2NO2)C1=O	-25 ± 1	31 ± 1  (addition)
N=C1C=C[C@]1(O)C/N=C/[C@@H]1NO1	-14 ± 1	40 ± 1  (addition)


[BH3-]/[O+]=C(/C)C=N
BOC(C)C=N	-36 ± 1	14 ± 1  ([1,3] hydrogen shift)


CS[C@]1(N)C/C1=N\[C@H](C)F
C=C([N-]C(C)F)C(=[NH2+])SC	-1 ± 1	18 ± 1  (ring opening)
C=C(NC(C)F)C(=N)SC	-32 ± 1	18 ± 1
CC(F)/N=C1C=C\1N.CS	24 ± 1	65 ± 2  (loss of methanethiol)
CC(F)/N=C1\CC1=N.CS	33 ± 1	65 ± 2  (loss of methanethiol)


CCS/C=C(\C)N(C)CN
C=N.CCSC/C(C)=N/C	16 ± 1	46 ± 1
C=N.CCS/C=C(\C)NC	17 ± 1	59 ± 1
C=C(C=S)N(C)CN.CC	21 ± 1	67 ± 2  (loss of ethane)